Easiest reactions found, calculated (gas phase, no zero-point energy; reactants and products apart; closed-shell steps only; machine-learned potential)

reaction, reaction energy, barrier (kcal/mol)
OCCC(Br)Cc1ccco1>>C=CC(Br)Cc1ccco1.O,+13.2 ± 0.8,68.9 ± 0.8
OCCC(Br)Cc1ccco1>>Br[C@@H]1CCO[C@@H]2C=CO[C@H]2C1,+12.3 ± 0.8,70.2 ± 0.8
OCCC(Br)Cc1ccco1>>O/C=C\C=C=CC(Br)CCO,+38.9 ± 0.8,88.7 ± 0.8
OCCC(Br)Cc1ccco1>>O[C@@H]1C[C@@H](Br)C[C@@H]2C=C[C@@H]1O2,+58.5 ± 0.8,89.6 ± 0.8
OCCC(Br)Cc1ccco1>>C=C=CC(=O)CC(Br)CCO,+27.0 ± 0.8,92.1 ± 0.8
OCCC(Br)Cc1ccco1>>OCCC(Br)/C=C1/C=CCO1,+14.5 ± 0.8,95.5 ± 0.8
CC(C)(C)[O+]1CC1CO>>CC(C)(C)[O+]1CCC1O,-15.9 ± 0.4,21.9 ± 0.4
CC(C)(C)[O+]1CC1CO>>CC(C)(C)OC1C[OH+]C1,+8.1 ± 0.4,36.1 ± 0.4
CC(C)(C)[O+]1CC1CO>>CC(CO)[O+]1CC1(C)C,-5.1 ± 0.4,136.7 ± 2.0
CC(=O)C(C)Br>>Br.C=CC(C)=O,+20.4 ± 0.5,57.5 ± 0.4
CC(=O)C(C)Br>>C=C(O)C(C)Br,+10.8 ± 0.4,70.5 ± 0.4
CC(=O)C(C)Br>>C/C(O)=C(\C)Br,+7.8 ± 0.4,71.4 ± 0.4
CC(=O)C(C)Br>>CC(C)C(=O)Br,-5.5 ± 0.4,71.9 ± 0.5
CC(=O)C(C)Br>>CC(=O)CCBr,+0.2 ± 0.4,72.4 ± 0.4
CC(=O)C(C)Br>>C=C=O.CCBr,+27.6 ± 0.4,91.5 ± 0.4
C=CCN(C)C(C)O>>C=CCNC.CC=O,+14.5 ± 0.6,38.4 ± 0.6
C=CCN(C)C(C)O>>C/N=C(\C)O.C=CC,+0.9 ± 0.6,53.1 ± 0.6
C=CCN(C)C(C)O>>C=CC.C=NC(C)O,+13.8 ± 0.6,58.7 ± 0.6
C=CCN(C)C(C)O>>C.C=CCN(C)C=O,-5.4 ± 0.6,74.3 ± 0.6
C=CCN(C)C(C)O>>C=CC[NH+]([CH2-])C(C)O,+58.8 ± 0.6,81.0 ± 0.6
C[BH-](C)/[NH+]=C\CNC(C)=O>>CB(C)NCCNC(C)=O,-36.7 ± 0.7,26.3 ± 0.7
C[BH-](C)/[NH+]=C\CNC(C)=O>>C.C[BH-](C)/[NH+]=C\CN=C=O,+19.3 ± 0.7,88.3 ± 0.7
CC(Br)C1CC1>>Br.C=CC1CC1,+23.1 ± 0.5,46.8 ± 0.4
CC(Br)C1CC1>>Br.CC=C1CC1,+32.5 ± 0.5,61.7 ± 0.5
CC(Br)C1CC1>>C=C(C)C(C)Br,-7.6 ± 0.4,72.1 ± 2.1
CC(Br)C1CC1>>C[C@@H]1C[C@H]1CBr,+0.8 ± 0.4,75.5 ± 0.5
N=CC(O)N=S>>N=C/C(O)=[NH+]/[S-],-29.3 ± 2.0,32.1 ± 2.0
N=CC(O)N=S>>O/C=N\S.[C-]#[NH+],+1.3 ± 2.0,33.1 ± 2.1
N=CC(O)N=S>>O/C=N/S.[C-]#[NH+],+1.4 ± 2.0,35.3 ± 2.0
N=CC(O)N=S>>OC1=NSNC1,-32.3 ± 2.0,38.6 ± 2.1
N=CC(O)N=S>>N=C/C(O)=[NH+]\[S-],-21.9 ± 2.0,41.3 ± 2.0
N=CC(O)N=S>>N=C/C(O)=N\S,-24.8 ± 2.0,41.8 ± 2.0
C=C(C)CC(=O)C#CN>>C=C(C)CC(N)=C=C=O,-13.5 ± 0.6,28.0 ± 0.6
C=C(C)CC(=O)C#CN>>C[C@@]12CC(=O)[C@]1([C]N)C2,+15.6 ± 0.6,36.2 ± 0.7
C=C(C)CC(=O)C#CN>>C=C(C)CC(O)=C=C=N,+7.2 ± 0.6,46.0 ± 0.6
C=C(C)CC(=O)C#CN>>C=C(C)/C=C(/O)C#CN,+7.9 ± 0.6,62.8 ± 0.6
C=C(C)CC(=O)C#CN>>C=C1COC(C#CN)C1,+10.7 ± 0.6,84.1 ± 0.6
C=CN(C)C.CC(Br)CCl>>C=C(C)Br.CC(Cl)N(C)C,-2.1 ± 0.7,47.4 ± 0.7
C=CN(C)C.CC(Br)CCl>>C[C@@H](N(C)C)[C@@](C)(Br)CCl,-15.1 ± 0.7,52.1 ± 0.7
C=CN(C)C.CC(Br)CCl>>CN(C)CCC(C)(Br)CCl,-20.2 ± 0.7,89.6 ± 0.8
C=CN(C)C.CC(Br)CCl>>C[C@@H](Br)[C@H](Cl)CCN(C)C,-20.0 ± 0.7,90.7 ± 0.8
CN1C2=CNC(F)CN21>>C/N=C1/C=[NH+]C(F)C[N-]1,-26.7 ± 0.6,12.9 ± 2.1
CN1C2=CNC(F)CN21>>CN1C2=CN=CCN21.F,+15.1 ± 0.7,44.8 ± 0.6
C=C(COCC)C1OC1=S>>C=C(COCC)C1SC1=O,-17.4 ± 0.7,16.0 ± 0.7
C=C(COCC)C1OC1=S>>C=C(C=O)COCC.[C-]#[S+],+19.7 ± 0.7,42.1 ± 0.7
C=C(COCC)C1OC1=S>>C=C(COCC)C(O)=C=S,-1.8 ± 0.7,67.2 ± 0.7
CCC(CC)=C(C)CS>>CCC(CC)C1(C)CS1,-1.6 ± 0.6,53.7 ± 0.6
CCC(CC)=C(C)CS>>C/C=C(\CC)C(C)CS,+0.4 ± 0.6,57.9 ± 2.1
CCC(CC)=C(C)CS>>C=C(C)/C(=C\C)CC.S,+18.6 ± 0.6,67.0 ± 0.7
CCC(CC)=C(C)CS>>C=S.CC=C(CC)CC,+28.5 ± 0.6,77.3 ± 0.6
CCC(CC)=C(C)CS>>C.C=C(CC)C(=C)CS,+19.3 ± 0.6,79.8 ± 2.1